Calculated reactions, lowest barriers found (gas phase, electronic energies; products apart; closed-shell steps only; machine-learned potential)

C=CC(C)CC#CC

| product | reaction energy (eV) | barrier (eV) |
|---|---|---|
| C=C=CC.C=CC=C | 1.06 ± 0.01 | 2.57 ± 0.01 |
| C=C=CC.C=C=CC | 1.62 ± 0.01 | 3.15 ± 0.01 |

C=C(C)CSONO

| product | reaction energy (eV) | barrier (eV) |
|---|---|---|
| C=C(C)CSO.N=O | -0.03 ± 0.09 | 2.82 ± 0.03 |